Isomers, calculated energies in eV (electronic energies, gas phase; best shapes found; ±0.02 eV)

O=C1C=CSCN1  0.00
C#CC(=O)NCS  1.54
OC1=C=CSCN1  2.19

C[C@@H]1N=CC(C)(C)[C@H]1C  0.00
CC1=C(C)[C@@H](C)N[C@H]1C  0.20
C/C=C(\C)C(C)(C)C=N  0.74
C=C[C@@]1(C)[C@@H](N)C1(C)C  1.25

NC/C=C(F)/C=C/[SiH3]  0.00
NC[C@@H]1C(F)=C[C@H]1[SiH3]  0.51
F/C(=C/C[SiH3])C1CN1  0.61

NC1PCCC=C1Cl  0.00
Cl[C@@]12CCCP[C@@H]1N2  0.44
N=C/C(Cl)=C\CCP  0.78
C=C/C=C(/Cl)C(N)P  0.95